Calculated start, saddle point and product (electronic energies, gas phase; ±0.6 kcal/mol)

C[C@H](S)[C@]1(C)C[C@H]1C → CCC[C@]1(C)S[C@H]1C

Start (Å)
C 1.090 1.861 -1.450
C 1.186 0.822 -0.342
S 2.548 -0.315 -0.785
C -0.118 0.096 -0.087
C -0.726 -0.624 -1.263
C -1.041 0.783 0.890
C -0.284 -0.453 1.306
C -1.005 -1.742 1.602
H 0.906 1.394 -2.415
H 0.266 2.543 -1.238
H 2.010 2.438 -1.521
H 1.480 1.322 0.582
H 2.457 -1.090 0.301
H -0.041 -1.375 -1.656
H -1.653 -1.118 -0.985
H -0.959 0.075 -2.067
H -2.104 0.674 0.721
H -0.741 1.737 1.300
H 0.565 -0.266 1.955
H -0.371 -2.605 1.394
H -1.911 -1.842 1.010
H -1.293 -1.781 2.652

Saddle point (Å), 55.1 kcal/mol above the start
C 1.107 1.933 -1.624
C 1.203 0.975 -0.431
S 2.433 -0.337 -0.672
C -0.139 0.336 -0.211
C -0.739 -0.446 -1.326
C -0.908 0.588 0.971
C -0.001 -0.662 1.340
C -0.772 -1.925 1.645
H 0.931 1.378 -2.543
H 0.320 2.681 -1.491
H 2.059 2.444 -1.725
H 1.437 1.562 0.463
H 0.845 -0.914 0.551
H 0.039 -0.989 -1.859
H -1.524 -1.115 -0.987
H -1.196 0.284 -1.997
H -1.963 0.345 0.949
H -0.653 1.460 1.556
H 0.674 -0.318 2.119
H -0.080 -2.740 1.843
H -1.403 -2.222 0.810
H -1.410 -1.785 2.517

Product (Å), -8.8 kcal/mol from the start
C 0.829 2.187 -2.087
C 1.050 1.585 -0.728
S 2.266 0.234 -0.550
C 0.448 0.299 -0.297
C -0.377 -0.500 -1.275
C 0.017 0.215 1.153
C 0.012 -1.203 1.737
C -1.352 -1.884 1.696
H 0.854 1.434 -2.870
H -0.137 2.697 -2.120
H 1.604 2.919 -2.303
H 1.143 2.315 0.069
H 0.753 -1.805 1.208
H -0.006 -0.396 -2.290
H -0.348 -1.557 -1.019
H -1.418 -0.170 -1.241
H -0.988 0.645 1.235
H 0.685 0.852 1.732
H 0.345 -1.161 2.775
H -1.298 -2.895 2.097
H -1.744 -1.948 0.682
H -2.075 -1.328 2.293

Changing bonds at start, saddle and product (Å; atoms numbered as listed): S3–H13 1.34, 2.08, 3.09; C4–C7 1.51, 1.85, 2.57; S3–C4 2.79, 2.70, 1.84; C7–H13 2.99, 1.19, 1.09